Computed reactions and their energies (gas phase, electronic energies; products apart; closed-shell steps only; from a machine-learned potential, ±0.4 kcal/mol)

CC(=C1CCC(=O)[CH:2]1[CH3:3])[CH3:1]>>CC(C1=[CH:2]C(=O)CC1)=[CH2:1].[CH4:3]
broken C1-H4, C2-C3; formed C3-H4
ΔE = 11.0 kcal/mol

CC(C)=C1CC[C:1](=O)[CH:2]1[CH3:3]>>CC(C)=C(CC[CH:1]=O)[CH:2]=[CH2:3]
broken C1-C2, C3-H4; formed C1-H4
ΔE = 22.6 kcal/mol

CC(=C1CC[C:2](=O)[CH:3]1C)[CH3:1]>>CC(/C(CC[CH:2]=O)=[CH:3]/C)=[CH2:1]
broken C1-H4, C2-C3; formed C2-H4
ΔE = 21.3 kcal/mol